Loss of acetone: 4 computed examples (gas phase, no zero-point energy; products apart; closed-shell steps only; ±1.8 kJ/mol)

barrier, reaction energy in kJ/mol
COC(C)(C)OP | CC(C)=O.COP | 169 | 27
C=C(C)OC(=C)C(=O)Br | C#CC(=O)Br.CC(C)=O | 262 | 98
CC(C)(O)C1C=COC1 | C1=CCOC1.CC(C)=O | 241 | 68
CC(C)(O)C1C=COC1 | C1=COCC1.CC(C)=O | 366 | 54